Lowest calculated barriers found (gas phase, no zero-point energy; products apart; machine-learned potential, ±0.6 kcal/mol)

# CNNC(O)=C(C)C

| product | barrier (kcal/mol) | reaction energy (kcal/mol) |
|---|---|---|
| C=N.CC(C)C(=N)O | 38.1 | -15.8 |
| CNN=C=C(C)C.O | 67.0 | 20.6 |